Computed reactions, easiest found (gas phase, no zero-point energy; relative to separate molecules; closed-shell steps only; machine-learned potential)

**CP(C)C.O=C=CC1CCC1**
  CP(C)CC(C=O)C1CCC1   Ea = 241 ± 9 kJ/mol; reaction energy -84 ± 3 kJ/mol
  CP(C)CC(=O)CC1CCC1   Ea = 257 ± 3 kJ/mol; reaction energy -116 ± 3 kJ/mol